Isomers, calculated energies in kcal/mol (electronic energies, gas phase; best shapes found; ±0.6 kcal/mol)

isomer,energy
C/N=C(/CN)CO,0.0
CN/C(=C/N)CO,2.5
CNC1(CN)CO1,11.6

---

isomer,energy
C=C(CC)CNC=O,0.0
CCC1=CC(O)NC1,6.6
CC/C(=C/C=O)CN,13.4
C=C(CC)C/N=C\O,14.9
CC[C@@H]1CN[C@H]2O[C@@H]12,20.2

---

isomer,energy
CO/C=C1\C(=C=O)C1=C=S,0.0
COC#CC(=C=O)C#CS,0.0
COC#CC1=C(C=S)C1=O,2.6

---

isomer,energy
O=C1NCC(Cl)=C1Cl,0.0
O=C=NCC=C(Cl)Cl,17.5
O=C1NCC1=C(Cl)Cl,26.6
O=C1NC=C1C(Cl)Cl,39.4
OC1=NCC1=C(Cl)Cl,41.0

---

isomer,energy
C/C=C/N/C=N/CC(C)N,0.0
CC/C=N/C=N/CC(C)N,3.4
CC[C@@H]1N=CN1C[C@H](C)N,15.8

---

isomer,energy
C=C1/C(=N\O)CC1(C)C,0.0
C=CC(C)(C)CC#[N+][O-],7.3
C=C1/C(=[NH+]\[O-])CC1(C)C,10.0
C#CC(C)(C)C/C=N/O,12.6
C#CC(C)(C)C/C=N\O,13.6
C=C1C(N=O)CC1(C)C,18.4
CC1(C)[C@@H]2[C@@H](N=O)[C@@]21C,35.4